Loss of ethylene, calculated reaction energy (gas phase, electronic energies; products apart; closed-shell steps only; ±0.6 kcal/mol)

(reaction energy; kcal/mol)
C/C=C(CC)\N=C/N(C)O → C=C.CC=C=NCN(C)O: 42
C=C(C(C)C)N(C)CC → C/N=C(\C)C(C)C.C=C: 16
C#CC(CC)(CBr)OC → C=C.C=C=C(CBr)OC: 23
CCC(O)C#CSC → C=C.CSC=C=CO: 25
CCC/C(S)=N/O → C=C.C=C(S)NO: 43
C=C(C(C)C)N(C)CC → C/N=C(/C)C(C)C.C=C: 18